Computed activation energies (gas phase, no zero-point energy; relative to separate molecules; closed-shell steps only)

CO/C(C)=C/[CH2:1][CH2:2][Br:3] → CO/C(C)=C/[CH:1]=[CH2:2].[BrH:3] (loss of hydrogen bromide): broken C1–H4, C2–Br3; formed Br3–H4; Ea = 57.0 ± 0.6 kcal/mol

CO/C(=C/[CH2:2][CH2:3]Br)[CH3:1] → Br[CH3:3].COC(C=[CH2:2])=[CH2:1] (loss of bromomethane): broken C1–H4, C2–C3; formed C3–H4; Ea = 76.8 ± 2.1 kcal/mol

CO/C(=C/C[CH2:2][Br:3])[CH3:1] → COC1=CC[CH2:2][CH2:1]1.[BrH:3] (loss of hydrogen bromide): broken C1–H4, C2–Br3; formed C1–C2, Br3–H4; Ea = 79.2 ± 0.6 kcal/mol

C[O:1]/[C:2](C)=[CH:3]/CCBr → C[C:2]#[C:3]CCBr.C[OH:1] (loss of methanol): broken O1–C2, C3–H4; formed O1–H4; Ea = 79.4 ± 0.6 kcal/mol

---

COC(C)/[C:3](=[C:2](\C)[BH2:1])[Cl:4] → COC(C)[C:3]#[C:2]C.[BH2:1][Cl:4] (fragmentation): broken B1–C2, C3–Cl4; formed B1–Cl4; Ea = 23.2 ± 0.6 kcal/mol

B/C(=C(\Cl)[CH:2](C)[O:3]C)[CH3:1] → BC(/C(Cl)=[CH:2]/C)=[CH2:1].C[OH:3] (loss of methanol): broken C1–H4, C2–O3; formed O3–H4; Ea = 62.5 ± 0.6 kcal/mol

B/C(C)=C(\Cl)[CH:1]([CH3:2])[O:3]C → B/C(C)=C(\Cl)[CH:1]=[CH2:2].C[OH:3] (loss of methanol): broken C1–O3, C2–H4; formed O3–H4; Ea = 68.9 ± 0.6 kcal/mol

---

C1=NC(C2=N[NH:1][O:2]2)CO1 → C1=NC(C(N=[NH:1])=[O:2])CO1 (ring opening): broken N1–O2; Ea = 19.3 ± 0.6 kcal/mol

C1=NC([C:1]2=NN[O:2]2)CO1 → C1=NC([C:1]#[N+]N[O-:2])CO1 (ring opening): broken C1–O2; Ea = 55.2 ± 0.7 kcal/mol

C1=N[CH:1](C2=NNO2)[CH2:2][O:3]1 → C(/N=[C:1](/C1=NNO1)[CH3:2])=[O:3] (rearrangement): broken C1–H4, C2–O3; formed C2–H4; Ea = 70.6 ± 0.6 kcal/mol

---

C=C[C@@H:1]1N(C)[C@@H:2]1O → C=C[CH-:1]/[N+](C)=[CH:2]/O (ring opening): broken C1–C2; Ea = 36.7 ± 0.5 kcal/mol

CN1[C@@H:2](C=[CH2:1])[C@H:3]1[OH:4] → CN(/[CH:2]=C/[CH3:1])[CH:3]=[O:4] (rearrangement): broken C2–C3, O4–H5; formed C1–H5; Ea = 41.4 ± 0.5 kcal/mol

C=C[C@H]1[C@@H:1]([OH:2])[N:3]1C → C=CC([CH:1]=[O:2])[NH:3]C (rearrangement): broken C1–N3, O2–H4; formed N3–H4; Ea = 57.1 ± 2.1 kcal/mol

C=C[C@H]1[C@@H:1](O)[N:2]1[CH3:3] → C=CC([CH2:1]O)[N:2]=[CH2:3] (rearrangement): broken C1–N2, C3–H4; formed C1–H4; Ea = 58.2 ± 0.5 kcal/mol

CN1[C@H]([OH:3])[C@@H]1[CH:2]=[CH2:1] → CN1[C@H]2[C@@H]1[CH2:2][CH2:1][O:3]2 (rearrangement): broken O3–H4; formed C1–O3, C2–H4; Ea = 81.1 ± 0.5 kcal/mol

---

C1ONC[N:2]=[CH:1]1.N/[C:4](O)=N\[CH3:3] → N[C@@:4](O)(N=[CH2:3])[C@@H:1]1CONC[NH:2]1 (addition): broken C3–H5; formed C1–C4, N2–H5; Ea = 41.6 ± 0.8 kcal/mol

C/[N:3]=C(\N)[OH:4].C1ONC[N:2]=[CH:1]1 → C[N:3](C(N)=[O:4])[N:2]1CNOC[CH2:1]1 (addition): broken O4–H5; formed C1–H5, N2–N3; Ea = 55.0 ± 0.8 kcal/mol

---

CCC(/C(O)=[CH:1]/C)=[N:2]\N → CCC1=C(O)[CH:1](C)[N:2]1N (ring closure (ring of 4)): formed C1–N2; Ea = 49.0 ± 0.6 kcal/mol

CCC(=N\N)/C(=[CH:1]/C)[OH:2] → CC/C(=N\N)C([CH2:1]C)=[O:2] ([1,3] hydrogen shift): broken O2–H3; formed C1–H3; Ea = 66.8 ± 0.7 kcal/mol

C/C=[C:1](/C(CC)=N/[NH2:3])[OH:2] → CC=[C:1]=C(CC)N=[NH:3].[OH2:2] (loss of water): broken C1–O2, N3–H4; formed O2–H4; Ea = 100.4 ± 0.6 kcal/mol

---

C=C(C)C(=[O:1])[C@@H:2](C)[C@@H](C)[NH2:3] → C=C(C)/C([OH:1])=[C:2](\C)C(C)[NH2:3] (rearrangement): broken C2–H4, N3–H5; formed O1–H5, N3–H4; Ea = 52.4 ± 0.7 kcal/mol

C[C@H](C(=O)[C:2](C)=[CH2:1])[C@@H](C)[NH2:3] → C[C@@H]1C(=O)[C:2](C)([CH3:1])[NH:3][C@@H]1C (rearrangement): broken N3–H4; formed C1–H4, C2–N3; Ea = 54.4 ± 0.7 kcal/mol

C=C(C)[C:1](=[O:2])[C@@H:3](C)[C@@H:4](C)N → C/[CH:3]=[C:4](/C)N.C=C(C)[C:1][OH:2] (fragmentation): broken C1–C3, C4–H5; formed O2–H5; Ea = 85.5 ± 0.7 kcal/mol

C[C@H](C(=O)[C:2](C)=[CH2:1])[C@H](N)[CH3:3] → C[C@@H]1C(=O)[C@@H:2](C)[CH2:1][CH2:3][C@H]1N (rearrangement): broken C3–H4; formed C1–C3, C2–H4; Ea = 93.0 ± 0.7 kcal/mol

---

C/C=C(/[SiH2]C)c1c[o:1][o:2]c1=[S:3] → C/C=C([SiH2]C)\C(C=[O:1])=C1\[O:2][S:3]1 ([1,5] shift of a group): broken O1–O2; formed O2–S3; Ea = 6.8 ± 0.8 kcal/mol

C[SiH2]/C(=C/[CH3:1])c1c(=S)oo[cH:2]1 → C[SiH2]/C(C=[CH2:1])=C1\C(=S)OO[CH2:2]1 ([1,5] hydrogen shift): broken C1–H3; formed C2–H3; Ea = 42.2 ± 0.8 kcal/mol